Calculated relative energies of isomers, kcal/mol (gas phase, no zero-point energy; best shapes found)

C[C@@H]1OCS[C@@](C)(CF)[C@H]1C < C=C[C@H](C)[C@](C)(CF)SCO < C/C(CF)=C(\C)C(C)OCS < C=C(CF)[C@@H](C)[C@H](C)OCS
0.0, 17.8 ± 0.8, 19.6 ± 0.8, 20.6 ± 0.8

CC#CC(=S)/C(O)=C/Cl < CC#CC(=S)C(=O)CCl < CC#CC(=S)/C(O)=C\Cl < C=CC1=C(C(=O)CCl)S1 < CC#CC(=[SH+])/C([O-])=C\Cl
0.0, 2.1 ± 0.6, 5.9 ± 0.6, 15.0 ± 0.7, 43.7 ± 2.1

C[C@@]1(ON)CCS[C@@]1(O)S < CC(CCS)(ON)C(=O)S < CC(CCSC(O)=S)ON < CC(CCS)(ON)C(O)=S
0.0, 1.3 ± 0.7, 2.3 ± 0.7, 3.3 ± 0.7

CS(=O)(=O)[SiH2]Cc1ccc(C(F)(F)F)cc1 < C=S(=O)(O)[SiH2]Cc1ccc(C(F)(F)F)cc1 < C=S1(=O)OC2CC(=CC=C2C(F)(F)F)C[SiH2]1 < C=S1(=O)OC2(C=CC(C(F)(F)F)=CC2)C[SiH2]1
0.0, 44.5 ± 1.1, 71.5 ± 1.1, 72.8 ± 1.1

CNC(C)(C=O)[SiH2]S < CC(NCC=O)[SiH2]S < C[C@@]1([SiH2]S)NC[C@@H]1O < C[C@H]1NC[C@@H]1[OH+][SiH2][S-]
0.0, 2.3 ± 0.6, 11.3 ± 0.6, 15.1 ± 0.6

CC(C)(N)/C=C\NC=O < CC(C)(N)C1CN=CO1 < CC(C)(N)C/C=N\C=O < CC1(N)CCN=COC1
0.0, 5.4 ± 0.6, 12.4 ± 0.6, 13.9 ± 0.6

S=C=Nc1cc(=S)[nH]s1 < S=C=NC(=S)/C=C1\NS1 < S=C1N/C(=C\C2=NS2)S1 < S=C=NC1=CC2(NS2)S1 < S=C=NC(=S)C=C=[NH+][S-] < S=C=N/C([S-])=C\C1=N[SH+]1 < S=C=N/C([S-])=C\C1N=[S+]1
0.0, 40.7 ± 0.6, 42.3 ± 0.6, 45.0 ± 0.6, 58.4 ± 0.7, 60.6 ± 0.7, 66.2 ± 2.1

C=C(C)[SiH2]Cc1ccncc1 < C=C1CC2CC(=CC=N2)C[SiH2]1 < C=C1C[C@@H]2C=NC=C[C@H]2C[SiH2]1 < C[C@@]12C[C@H]3C=N[C@@H]1C=C3C[SiH2]2 < C=C(C)[SiH2]CC1=C=CN=CC1
0.0, 17.5 ± 0.8, 17.6 ± 0.8, 43.2 ± 0.8, 74.9 ± 0.8

N#CCC(F)(F)CCCC=O < C=C=NC1CCCC(F)(F)O1 < C=C=NC(=O)CCCC(F)F < C#CNC1CCCC(F)(F)O1 < C#C/N=C/CCCC(O)(F)F < C=C=NC(O)CCC=C(F)F
0.0, 14.0 ± 0.8, 19.7 ± 0.8, 29.6 ± 0.8, 35.7 ± 0.8, 44.3 ± 0.8

C[C@@H]1C=C[C@@H](C)C(=S)C1=O < CC1=C[C@@H]2[C@@H](C)[C@]2(S)C1=O < C/C=C/C=C(/C)C(=S)C=O < C=C/C=C\C(C)C(=O)C=S < CC1=C2S[C@@]2(O)[C@H](C)C=C1
0.0, 0.3 ± 0.7, 17.0 ± 0.7, 21.9 ± 0.7, 22.0 ± 0.7